Lowest calculated barriers found (gas phase, no zero-point energy; products apart; machine-learned potential, ±0.7 kcal/mol)

CC(=O)OCC(=S)OCO
1. C=O.CC(=O)OCC(=O)S; reaction energy 13 kcal/mol   barrier 24 kcal/mol
2. CC1(O)OC=C(OCO)S1; reaction energy 25 kcal/mol   barrier 51 kcal/mol
3. C=O.CC(=O)OCC(O)=S; reaction energy 16 kcal/mol   barrier 56 kcal/mol
4. CC(=O)OCC=S.O=CO; reaction energy 5 kcal/mol   barrier 57 kcal/mol
5. CC(=O)O/C=C(/S)OCO; reaction energy 17 kcal/mol   barrier 65 kcal/mol
6. C=C(O)OCC(=S)OCO; reaction energy 30 kcal/mol   barrier 85 kcal/mol

CC1CN=C1NN
1. C=N/C(=C/C)NN; reaction energy 7 kcal/mol   barrier 37 kcal/mol
2. CCC/N=[C-]/[NH+]=N; reaction energy 40 kcal/mol   barrier 85 kcal/mol